Easiest reactions found, calculated (gas phase, no zero-point energy; reactants and products apart; from a machine-learned potential)

reaction, reaction energy, barrier (kcal/mol)
C=CCC(=O)CCO -> C=CCC(=C)O.C=O | 31.4 ± 0.3 | 40.9 ± 0.3
C=CCC(=O)CCO -> O=C1CCCOCC1 | -7.7 ± 0.3 | 65.6 ± 0.3
C=CCC(=O)CCO -> C[C@H]1CC(=O)[C@H]1CO | 1.9 ± 0.3 | 65.9 ± 2.0
C=CCC(=O)CCO -> C=C/C=C(/O)CCO | 6.5 ± 0.3 | 67.4 ± 0.3
C=CCC(=O)CCO -> OC/C=C1/CCCO1 | 2.4 ± 0.3 | 71.8 ± 2.0
C=CCC(=O)CCO -> C=CC/C(O)=C\CO | 13.7 ± 0.3 | 74.9 ± 0.3
C=CCC(=O)CCO -> C#C.C=C(O)CCO | 48.9 ± 0.3 | 76.4 ± 0.3
BC(C)(C)CN=S -> CC1(C)BN(S)C1 | -47.1 ± 2.1 | 8.1 ± 2.1
BC(C)(C)CN=S -> BC(C)(C)/C=N/S | -17.5 ± 2.1 | 52.8 ± 2.1
CN(C)N(C)C#N -> C=NC.CN=C=N | 0.3 ± 0.5 | 43.2 ± 0.5
CN(C)N(C)C#N -> C=NC#N.CNC | 2.3 ± 0.5 | 66.4 ± 0.5
CN(C)N(C)C#N -> CN=C=NCNC | -14.6 ± 0.5 | 71.9 ± 0.5
CC(=O)CC(O)C(N)=O -> C=C(C)O.NC(=O)C=O | 32.4 ± 0.6 | 40.1 ± 0.6
CC(=O)CC(O)C(N)=O -> CC1=C[C@H](O)[C@](N)(O)O1 | 22.0 ± 0.6 | 47.6 ± 0.6
CC(=O)CC(O)C(N)=O -> CC(=O)CC(O)C(=N)O | 13.5 ± 0.6 | 48.2 ± 0.6
CC(=O)CC(O)C(N)=O -> CC(=O)C[C@H]1O[C@@]1(N)O | 35.3 ± 0.6 | 49.2 ± 0.6
CC(=O)CC(O)C(N)=O -> C[C@]1(O)C[C@H](O)C(=N)O1 | 15.2 ± 0.6 | 54.4 ± 0.6
CC(=O)CC(O)C(N)=O -> C=C1C[C@H](O)[C@](N)(O)O1 | 23.4 ± 0.6 | 56.0 ± 0.6
CC(=O)CC(O)C(N)=O -> CC(=O)C/C(O)=C(/N)O | 25.9 ± 0.6 | 72.9 ± 0.6
CC(=O)CC(O)C(N)=O -> C=C(O)CC(O)C(N)=O | 12.8 ± 0.6 | 75.0 ± 0.7
CC(=O)CC(O)C(N)=O -> C/C(O)=C/C(O)C(N)=O | 10.2 ± 0.6 | 76.2 ± 0.6
CC(=O)CC(O)C(N)=O -> CC(C)=O.NC(=O)C=O | 21.4 ± 0.6 | 94.3 ± 0.6
O=C(CCO)Cc1ccccc1 -> C=C(O)Cc1ccccc1.C=O | 31.9 ± 0.5 | 41.1 ± 0.5
O=C(CCO)Cc1ccccc1 -> C=O.CC(=O)Cc1ccccc1 | 20.8 ± 0.5 | 95.9 ± 0.5
CS(=O)C(O)CC(=O)CC=O -> C[S+](O)C(O)CC(=O)/C=C\[O-] | 27.1 ± 0.8 | 29.0 ± 0.8
CS(=O)C(O)CC(=O)CC=O -> C[S+](O)[C-](O)CC(=O)CC=O | 32.3 ± 0.8 | 53.9 ± 0.8
CS(=O)C(O)CC(=O)CC=O -> C[S+]1OC(O)(CC=O)C[C-]1O | 50.4 ± 0.8 | 55.8 ± 0.8
CCC1=C(C)C(PO)C=C1 -> CCC1=CC(PO)C=C1C | -0.1 ± 0.7 | 20.5 ± 0.7
CCC1=C(C)C(PO)C=C1 -> CCC1=CC=CC1(C)PO | 2.0 ± 0.7 | 22.4 ± 0.7
CCC1=C(C)C(PO)C=C1 -> CCC1=CCC(PO)=C1C | 0.1 ± 0.7 | 31.5 ± 0.7
CCC1=C(C)C(PO)C=C1 -> CCC1=C[C@H]2[C@@H]([C@H]1C)P2O | 0.1 ± 0.7 | 45.8 ± 0.7
O/C=C/C1C=CCN1O -> O=NC/C=C\C=C/CO | 17.8 ± 0.6 | 50.0 ± 0.6
O/C=C/C1C=CCN1O -> O.O/C=C/C1C=CC=N1 | -31.4 ± 0.6 | 57.4 ± 0.6
O/C=C/C1C=CCN1O -> O.O/C=C/C1=NCC=C1 | -39.5 ± 0.6 | 57.4 ± 0.7
O/C=C/C1C=CCN1O -> O=CCC1C=CCN1O | -8.4 ± 0.6 | 61.3 ± 0.6
O/C=C/C1C=CCN1O -> O[C@H]1C[C@@H]2C=CCN2O1 | -17.4 ± 0.6 | 62.5 ± 0.6
C=C(C)OC#N.C=C1NC1NC -> CNC1N=C1CC(C)(C)OC#N | -33.7 ± 0.8 | 33.1 ± 0.8
O=C(CCO)CCF -> C=C(O)CCF.C=O | 31.4 ± 0.6 | 40.3 ± 0.6
O=C(CCO)CCF -> OC1(CCF)CCO1 | 13.6 ± 0.6 | 53.4 ± 0.6
O=C(CCO)CCF -> C=CC(=O)CCO.F | 11.6 ± 0.6 | 61.8 ± 0.6
O=C(CCO)CCF -> OCC/C(O)=C/CF | 12.8 ± 0.6 | 69.9 ± 0.6
O=C(CCO)CCF -> OC/C=C(/O)CCF | 11.3 ± 0.6 | 70.3 ± 0.6
O=C(CCO)CCF -> OC/C=C(\O)CCF | 8.8 ± 0.6 | 75.0 ± 0.6
O=C(CCO)CCF -> CC(F)C(=O)CCO | -1.7 ± 0.6 | 89.2 ± 0.6
O=C(CCO)CCF -> C=O.CC(=O)CCF | 20.2 ± 0.6 | 96.6 ± 0.6
CC(C)(Br)C1=NNO1.O=C(O)CS -> CC(C)(Br)C1(OC(=O)CS)NNO1 | -1.2 ± 0.9 | 15.7 ± 0.9
CC(C)(Br)C1=NNO1.O=C(O)CS -> CC(C)(Br)C1(C(O)(O)CS)N=NO1 | -4.3 ± 0.9 | 33.8 ± 0.9
C=C(C)N(N)C(=C)O -> C=C(C)NN.C=C=O | 15.7 ± 0.6 | 40.0 ± 0.6
C=C(C)N(N)C(=C)O -> C=C(C)N(N)C(C)=O | -22.3 ± 0.6 | 45.9 ± 0.6
C=C(C)N(N)C(=C)O -> C#CC.C/C(O)=N\N | 19.9 ± 0.6 | 65.5 ± 0.6